Calculated relative energies of isomers, kJ/mol (gas phase, no zero-point energy; best shapes found)

| isomer | energy |
|---|---|
| CN[C@@H]1C(=O)CS[C@H]1C | 0 |
| C=CC(NC)C(=O)CS | 92 ± 3 |
| C=C/C(NC)=C(\O)CS | 115 ± 3 |
| C=C[C@@]1(NC)O[C@@H]1CS | 163 ± 3 |

| isomer | energy |
|---|---|
| O=C1C=CCC(O)S1 | 0 |
| C=CCC(=O)SC=O | 47 ± 2 |
| O=C1C[C@@H]2C[C@@H](O2)S1 | 55 ± 2 |
| C=CSC(=O)CC=O | 61 ± 2 |
| OC1=C[C@@H]2C[C@@H](O2)S1 | 139 ± 2 |
| O=C(S)CC1C=CO1 | 147 ± 2 |
| OC(=S)CC1C=CO1 | 157 ± 2 |

| isomer | energy |
|---|---|
| COC(C)([O-])CC1CCC1 | 0 |
| [CH2-]C[C@@H]1CO[C@](C)(OC)C1 | 138 ± 9 |
| COC1(C)C[CH-]CCCO1 | 142 ± 9 |
| [CH2-]C/C=C/CC(C)(O)OC | 155 ± 9 |
| C=C[C@@H]([CH2-])C[C@@](C)(O)OC | 160 ± 2 |
| [CH2-]CC[C@@H]1C[C@@](C)(OC)O1 | 202 ± 9 |

| isomer | energy |
|---|---|
| OC=C=CC=P | 0 |
| OC=C=C1CP1 | 32 ± 2 |
| OC=C=C=CP | 32 ± 2 |